Calculated relative energies of isomers, kcal/mol (gas phase, no zero-point energy; best shapes found; from a machine-learned potential)

N=C1C[C@@H](F)N[Si@H]1N  0.0
N=C1CC(F)NN[SiH2]1  56.2 ± 0.6
N#CCC(F)NN[SiH3]  58.2 ± 0.6
CC(=N)[SiH2]N/N=C\F  62.4 ± 0.6
F[C@@H]1C[C@@H]2N[Si@@H]2NN1  65.5 ± 0.6
NC1=[SiH]NNC(F)C1  82.9 ± 0.6
N[C@@]12C[C@H](F)NN1[SiH2]2  91.4 ± 0.6
N=C1C[C-](F)[NH2+]N[SiH2]1  119.2 ± 0.6

CNC(CN)C(=O)S  0.0
CNC(CN)C(O)=S  0.5 ± 0.6
CN1[C@@H](CN)[C@]1(O)S  25.6 ± 0.6

COC(=N)N(C)C=O  0.0
CN(C=O)C(=N)CO  1.6 ± 0.6
COC/C(N)=N/C=O  2.9 ± 0.6
CN(C=O)C1(N)CO1  18.8 ± 0.6
CN1[C@@H](O)N[C@]12CO2  42.8 ± 0.6

CCC(=O)NC1=CCNS[SiH2]1  0.0
CC/C(=[NH+]\[O-])C1=CCNS[SiH2]1  57.2 ± 0.8
C/C=C(/NO)C1=CCNS[SiH2]1  61.6 ± 0.8
CCC1(C2=CCNS[SiH2]2)NO1  65.7 ± 0.8
CC[C@@]12ON1[C@]21CCNS[SiH2]1  85.5 ± 0.8

CN[C@H](SC)[C@H]1CCOC1  0.0
CS[C@@H]1[C@H](C)CCON1C  22.0 ± 0.7
C=C[C@@H](C)[C@@H](SC)N(C)O  37.5 ± 0.7
C[N-]OCCC(C)/C=[S+]/C  80.2 ± 0.7

OO[C@]1(O)[C@H](O)OO[C@]1(F)Cl  0.0
O=C[C@@](O)(OO)[C@@](F)(Cl)OO  8.2 ± 0.8
OO[C@](F)(Cl)[C@]1(O)OO[C@H]1O  11.9 ± 0.8
OO[C@]1([C@@](F)(Cl)OO)O[C@H]1O  26.6 ± 0.8

O=CC1=C(O)CC=C1  0.0
O=C[C@@]12C=C[C@]1(O)C2  58.1 ± 0.3
O=CC1=C[C@@H]2C[C@]12O  59.1 ± 0.3
O=C1CC1C=C=CO  67.2 ± 0.3

O=C1O[C@H](O)[C@H]2CC[C@@H]1C2  0.0
O=C[C@@H]1CC[C@H](C(=O)O)C1  1.8 ± 0.4
O=COC(=O)C1CCCC1  4.6 ± 0.4
C=CC(C/C=C\O)C(=O)O  24.9 ± 0.4
O=CC1CCC(=C(O)O)C1  27.1 ± 0.4

C=C[C@@]1(C)OC(=O)C[C@H]1N  0.0
C/C=C(/C)OC(=O)/C=C/N  8.3 ± 0.7
CC(=O)[C@@H](C)[C@H](N)C=C=O  18.1 ± 0.7

COC(=N)C1=NC1  0.0
C=C1[N-][NH+]=C1OC  49.7 ± 0.6
COC1=C2CN2N1  67.5 ± 0.5